Easiest reactions found, calculated (electronic energies, gas phase; reactants and products apart; closed-shell steps only; machine-learned potential, ±0.6 kcal/mol)

reaction, barrier, reaction energy (kcal/mol)
CC(C)(O)CCCN>>C=C(C)CCCN.O  67.8  15.0
CC(C)(O)CCCN>>CC(C)=CCCN.O  69.9  13.0
CC(C)(O)CCCN>>C=CCC(C)(C)O.N  72.0  12.6
CC(C)(O)CCCN>>C.CC(=O)CCCN  87.0  5.4
CC(C)(O)CCCN>>CC(C)=O.CCCN  89.2  9.4
CCCC#CBr.O=c1occ(CF)o1>>CCC=C=C(Br)[C@H]1OC(=O)O[C@@H]1CF  31.1  -33.6
COC#N.[SiH3]C/C=C/S>>COC(=N)C(C=S)C[SiH3]  21.8  -27.9
COC#N.[SiH3]C/C=C/S>>CO/C=N/C(C=S)C[SiH3]  31.0  -20.1
CCC(C)/C(C)=C(\C)S>>CC[C@H](C)[C@@H](C)C(C)=S  48.1  -2.7
CCC(C)/C(C)=C(\C)S>>C/C=C(\C)C(C)S.C=C  60.4  25.9
CCC(C)/C(C)=C(\C)S>>C.CCC(C)C(C)=C=S  98.5  19.9